Computed barriers and reaction energies (gas phase, electronic energies; products apart; from a machine-learned potential, ±0.6 kcal/mol)

reactant: CC(SC=C=[C:2]=O)=[NH:1]
product: CC1=[NH+:1][C:2]([O-])=C=CS1
bonds: formed N1–C2
barrier: 13.2 kcal/mol
reaction energy: +9.4 kcal/mol

reactant: C[C:1](=[NH:2])[S:3]C=[C:4]=C=O
product: C[C:1]#[N:2].O=C=[CH:4]C=[S:3]
bonds: broken C1–S3, N2–H5; formed C4–H5
barrier: 16.9 kcal/mol
reaction energy: -11.4 kcal/mol